Computed reactions, easiest found (electronic energies, gas phase; products apart; closed-shell steps only; from a machine-learned potential, ±3 kJ/mol)

C/C=C\CN(C)OCC(C)Br
- C/C=C\C=N\C.CC(Br)CO: ΔE = -93 kJ/mol   barrier 235 kJ/mol